Lowest calculated barriers found (electronic energies, gas phase; products apart)

Start: C#CN1CNCN1C
→ C=C=NCNCN=C: Ea = 31.3 ± 0.6 kcal/mol, reaction energy -25.6 ± 0.6 kcal/mol
→ C=C=NN(C)CN=C: Ea = 46.6 ± 0.6 kcal/mol, reaction energy -6.9 ± 0.6 kcal/mol
→ C=C=NCN/C=N/C: Ea = 48.9 ± 0.6 kcal/mol, reaction energy -40.2 ± 0.6 kcal/mol
→ C[N+]12C=[C-]N1CNC2: Ea = 49.5 ± 0.6 kcal/mol, reaction energy 36.7 ± 0.8 kcal/mol  (ring closure (ring of 4))
→ C#CNCNCN=C: Ea = 49.7 ± 2.1 kcal/mol, reaction energy -12.5 ± 0.6 kcal/mol
→ C=C=NCN/C=N\C: Ea = 53.0 ± 2.1 kcal/mol, reaction energy -33.8 ± 0.6 kcal/mol
→ C#CN=C.CNC=N: Ea = 74.1 ± 0.6 kcal/mol, reaction energy -6.3 ± 0.6 kcal/mol